Calculated reactions (gas phase, no zero-point energy; products apart; closed-shell steps only)

C=C(N)[CH2:1][NH:2][O:3]C(C)C>>C=C(N)[CH:1]=[NH:2].CC(C)[OH:3]
broken C1–H4, N2–O3; formed O3–H4
activation energy 2.47 ± 0.03 eV   ΔE = -0.92 ± 0.03 eV

CC(C)ONCC(=[CH2:1])[NH2:2]>>CC(C)ONCC([CH3:1])=[NH:2]
broken N2–H3; formed C1–H3
activation energy 2.91 ± 0.03 eV   ΔE = -0.10 ± 0.03 eV

CC(C)O[NH:3]C[C:2](N)=[CH2:1]>>CC(C)O[N:3]1C[CH:2](N)[CH2:1]1
broken N3–H4; formed C1–N3, C2–H4
activation energy 3.29 ± 0.09 eV   ΔE = 0.44 ± 0.03 eV

C=C([NH2:1])[CH2:2]NOC(C)C>>C=C([NH3+:1])[CH-:2]NOC(C)C
broken C2–H3; formed N1–H3
activation energy 3.46 ± 0.03 eV   ΔE = 2.76 ± 0.03 eV

C[CH:3](C)ONC[C:2](N)=[CH2:1]>>C[C:3]1(C)ONC[C:2]1(N)[CH3:1]
broken C3–H4; formed C1–H4, C2–C3
activation energy 3.94 ± 0.03 eV   ΔE = -0.57 ± 0.03 eV